Addition, calculated reaction energy and barrier (gas phase, electronic energies; relative to separate molecules; closed-shell steps only; machine-learned potential)

(reaction energy, barrier; kJ/mol)
CBC.O=C(F)CCCl>>CB(C)OC(F)CCCl  -186 ± 3  40 ± 3
C=P.O=C(O)CCC(=O)F>>CPOC(=O)CCC(=O)F  -141 ± 3  58 ± 3
C=CNSNC.NBC/C=C/S>>CNSN[C@@H](C)[C@@H](C=S)CBN  -86 ± 4  70 ± 4
BO.CC(=O)F>>CC(F)OBO  -175 ± 2  79 ± 2
CPC1=C(N)S1.N/C=C(\Cl)CN>>CP[C@@]1([C@H](N)[C@@H](Cl)CN)SC1=N  -161 ± 4  103 ± 4
CC#CCC(=O)F.CN>>CC#CCC(O)(F)NC  -44 ± 3  106 ± 3
Br.O=C(F)C[N+](=O)[O-]>>O=C(F)C[N+]([O-])(O)Br  +87 ± 2  123 ± 2
CC(=O)NCC(=O)F.CS>>CSC(C)(O)NCC(=O)F  +22 ± 3  141 ± 3
Br.O=C(F)CC1CO1>>O[C@@](F)(Br)C[C@@H]1CO1  -4 ± 2  144 ± 2
CCC(=O)F.Nc1ccccc1>>CCC(O)(F)Nc1ccccc1  -20 ± 4  151 ± 4
C1=CCC=C1.O=C(F)CC1CO1>>O[C@@](F)(C[C@@H]1CO1)C1C=CC=C1  -33 ± 4  157 ± 4
C1=CCC=C1.CC(C)(C)CC(=O)F>>CC(C)(C)CC(O)(F)C1C=CC=C1  -15 ± 4  163 ± 4
CC(C)(C)CC(=O)F.F>>CC(C)(C)CC(O)(F)F  -15 ± 3  165 ± 3
C=CO.CC(C)CC(=O)F>>CC(C)/C=C(\F)OC(C)O  +15 ± 3  177 ± 3
BO.CC(=O)F>>BOC(C)(O)F  -13 ± 2  177 ± 2
CS(=O)(=O)CC(=O)F.[SiH4]>>C[SH](=O)(CC(=O)F)O[SiH3]  +73 ± 3  178 ± 3
CC(=O)NPO.Cc1nsc(C(=O)Cl)n1>>C=C(NPO)OC1(C(=O)Cl)NC(C)=NS1  +126 ± 4  186 ± 4
C=CC(=C)C.CC(=O)F>>C/C=C(/C)CCC(=O)F  -84 ± 3  226 ± 3
C=CO.O=C(F)CF>>OCCO/C(F)=C\F  +64 ± 2  231 ± 2
OCN1CSC1.S=CC1CC1>>C1CC1CSOCN1CSC1  -15 ± 3  232 ± 3
O=C(F)CCO.Oc1ccccc1>>OC/C=C(\F)OC1C=CC=C(O)C1  +183 ± 4  266 ± 4
C=CC=C.O=C(F)CO>>C/C=C/COCC(=O)F  -50 ± 3  290 ± 3
CCC(=O)F.Nc1ccccc1>>CC[C@@H](F)O[C@@H]1C=CC=CC1=N  +147 ± 4  304 ± 4
CP(C)CC(=O)F.c1cc[nH]c1>>CP(CC(=O)F)CC1CC=CN1  -1 ± 4  327 ± 4
C1=CCC=C1.O=C(F)Cc1ccco1>>O[C@@](F)(Cc1ccco1)[C@@H]1C=C=CC1  +237 ± 9  392 ± 4